Computed barriers and reaction energies (gas phase, no zero-point energy; products apart; closed-shell steps only)

CC=C=[CH:1][B:2](O)[OH:3] → CC=C=[CH2:1].O[B:2]=[O:3] (fragmentation): broken C1–B2, O3–H4; formed C1–H4; activation energy 66.4 ± 0.5 kcal/mol, energy change 32.0 ± 0.5 kcal/mol

CC=[C:2]=[CH:1]B(O)[OH:3] → C/C=[CH:2]/[CH:1]1B(O)[O:3]1 (rearrangement): broken O3–H4; formed C1–O3, C2–H4; activation energy 69.0 ± 0.5 kcal/mol, energy change 25.1 ± 0.5 kcal/mol

OB(O)[CH:1]=C=C[CH3:2] → OB(O)[C:1]#CC=[CH2:2].[H:3][H:4] (loss of hydrogen): broken C1–H3, C2–H4; formed H3–H4; activation energy 76.7 ± 0.5 kcal/mol, energy change 33.7 ± 0.5 kcal/mol

O[B:3](O)[CH:1]=C=C[CH3:2] → C(C=[CH2:2])#[CH:1].O[BH:3]O (fragmentation): broken C1–B3, C2–H4; formed B3–H4; activation energy 81.0 ± 0.5 kcal/mol, energy change 40.5 ± 0.5 kcal/mol


CN(C)C=C=CC[CH:1]1[CH2:2][CH2:3][CH2:4]1 → CN(C)C=C=CC[CH:1]=[CH2:4].[CH2:2]=[CH2:3] (retro-[2+2] cycloaddition): broken C1–C2, C3–C4; activation energy 68.1 ± 2.2 kcal/mol, energy change 22.7 ± 0.8 kcal/mol

CN(C)C=C=CC[CH:1]1C[CH2:2][CH2:3]1 → CN(C)C=C=CC[C:1](C[CH3:2])=[CH2:3] (rearrangement): broken C1–H4, C2–C3; formed C2–H4; activation energy 79.8 ± 2.1 kcal/mol, energy change -6.0 ± 0.8 kcal/mol

CN(C)C=C=C[CH2:1][CH:2]1CC[CH2:3]1 → CN(C)C=C=C/[CH:1]=[CH:2]\CC[CH3:3] (rearrangement): broken C1–H4, C2–C3; formed C3–H4; activation energy 91.7 ± 0.8 kcal/mol, energy change -8.1 ± 0.8 kcal/mol